Isomers, calculated energies in kcal/mol (gas phase, electronic energies; best shapes found; ±0.6 kcal/mol)

| isomer | energy |
|---|---|
| CC(C)C(C)(S)OC=O | 0.0 |
| C[C@@H]1C[C@@H](O)O[C@]1(C)S | 0.5 |
| CCCC(O)OC(C)=S | 2.5 |
| C[C@H](CC=O)[C@](C)(O)S | 9.3 |
| CC(=S)C(C)CC(O)O | 9.7 |
| C/C(S)=C(\C)CC(O)O | 12.0 |
| C=C(S)C(C)CC(O)O | 13.2 |
| C[C@H](/C=C\O)[C@](C)(O)S | 16.5 |

---

| isomer | energy |
|---|---|
| C[C@@H]1C(=N)CS[C@H]1C(=O)Cl | 0.0 |
| CS[C@@H](C#N)[C@H](C)C(=O)Cl | 3.5 |
| CS[C@@H](C(=O)Cl)[C@H](C)C#N | 4.2 |
| CS/C(=C(\O)Cl)C(C)C#N | 17.5 |
| CS/C(=C(/O)Cl)C(C)C#N | 19.3 |
| CSC(C(=O)Cl)C(C)=C=N | 28.0 |

---

| isomer | energy |
|---|---|
| CCN(C#N)C(C)CC(C)=S | 0.0 |
| CCN(C#N)C(C)/C=C(\C)S | 2.8 |
| C/C=C\C(C)(S)N=C=NCC | 14.6 |
| CC[C@@H]1[C@H](C)N=C=N[C@]1(C)S | 24.9 |

---

| isomer | energy |
|---|---|
| CCOC(=S)C(C=O)C(N)=O | 0.0 |
| CCOC(=S)O/C(N)=C/C=O | 12.4 |
| CCOC(=S)OC(=N)/C=C\O | 15.7 |

---

| isomer | energy |
|---|---|
| C=CNC(O)C(C)=O | 0.0 |
| C[C@H]1C=N[C@@H](O)CO1 | 2.6 |
| C[C@@H]1OCC=N[C@@H]1O | 2.9 |
| CC(C=O)OCC=N | 14.7 |
| C=CC(O)/N=C\CO | 21.4 |

---

| isomer | energy |
|---|---|
| CC1OC(=O)SC1=O | 0.0 |
| Cc1oc(=O)sc1O | 16.3 |
| C=CC(=O)SC(=O)O | 18.1 |